Calculated reactions (electronic energies, gas phase; relative to separate molecules; ±0.6 kcal/mol)

# BC.COCP(C)C
  CBCOCP(C)C.[H][H]   activation energy 25 kcal/mol